Calculated barriers for different R in [R]C=C=O with formonitrile oxide ([3+2] cycloaddition) (electronic energies, gas phase; relative to separate molecules; lowest routes found; from a machine-learned potential, ±0.6 kcal/mol)

R = oxiranyl: C#[N+][O-].O=C=CC1CO1 → C1=NO/C(=C\C2CO2)O1

barrier, reaction energy (kcal/mol)
- chloromethyl  19  -39
- formyl  19  -37
- H  21  -36
- oxiranyl  21  -38
- isopropyl  21  -38
- carbamoyl  22  -37
- cyclopropyl  25  -38
- dimethylphosphino  26  -33